[4+2] cycloaddition, calculated (gas phase, no zero-point energy; relative to separate molecules; ±0.7 kcal/mol)

(reaction energy, barrier; kcal/mol)
- C=COC.N=CCc1ccccc1 → CO[C@@H]1C[C@H]2C=C[C@@H]1C=C2CC=N: +3, 39
- C#CC=N.O=CO → OC1NC=C=CO1: +19, 37
- C=CC(=C)C.CC(=O)C=N → CC1=CCOC(C)(C=N)C1: -22, 28
- C=C(N)C=C=N.Clc1coc(Cl)n1 → N=C=C[C@@]1(N)C[C@@H]2O[C@@]1(Cl)N=C2Cl: -16, 23
- C=CC(=C)C.CC(=O)OC=N → CC1=CCOC(C)(OC=N)C1: -12, 37
- C1=CCC=C1.C=C(C)C=N → C=C(C)[C@@H]1N[C@H]2C=C[C@@H]1C2: -13, 23
- C=COC.CC#CC=N → COC1CC(C)=C=CN1: -12, 31
- N#CCC=N.c1ccoc1 → N=CCC1=N[C@@H]2C=C[C@H]1O2: +14, 35
- C#CC=N.C=CC(=C)OC → C#CC1CC=C(OC)CN1: -32, 26
- C#CCC=N.c1ccncc1 → C#CCC1NC2C=CN1C=C2: +29, 48